Calculated relative energies of isomers, kJ/mol (gas phase, no zero-point energy; best shapes found)

isomer,energy
C=C(C#N)C(=O)F,0
N#CC1=C(F)OC1,149 ± 2
N#CC1[CH-][O+]=C1F,358 ± 2

---

isomer,energy
C=C(N)/C(C)=C/Br,0
CC1=C(N)CC1Br,8 ± 2
CC(=C=N)C(C)Br,21 ± 2

---

isomer,energy
C=C1C(=O)CN2C(=O)CN12,0
C=C(/N=C\C=O)C(=O)C=N,7 ± 3
C=C1C(=O)CNN1C=C=O,70 ± 3
C=C1C(=O)C=[NH+]N1/C=C/[O-],167 ± 9
C=C1N(C=C=O)N2CC12O,224 ± 3
C=C1C([O-])=CN[NH+]1C=C=O,282 ± 3

---

isomer,energy
N=CN(N)CC=O,0
NN1C=NOCC1,132 ± 2
C=CON/C=N/N,213 ± 2
NN1[C]NOCC1,230 ± 2
C1CN2NC2NO1,233 ± 2

---

isomer,energy
CC(=S)N(CC(N)=O)P(C)F,0
CC(=S)N(/C=C(\N)O)P(C)F,98 ± 3
C/C([S-])=N/C(C(=[NH2+])O)P(C)F,162 ± 3
CC(=S)N(/C=C(\[NH3+])[O-])P(C)F,170 ± 3

---

isomer,energy
C=C(C=S)C(C)=O,0
CC#CCSC=O,59 ± 2
C=C=C(C)OC=S,121 ± 2
C#C[C@]1(C)O[C@@H]1S,175 ± 2